Computed reactions, easiest found (gas phase, no zero-point energy; reactants and products apart; closed-shell steps only)

product, reaction energy, barrier (kJ/mol)

From C=C=C(F)C(C)(CC)CO
CCC1(C)COC(C)=C1F	-117 ± 3	241 ± 3
C=C1OC[C@@](C)(CC)[C@@H]1F	-124 ± 3	270 ± 3
C=C=C(F)C(C)CC.C=O	+78 ± 3	385 ± 3  (loss of formaldehyde)
C[C@@H]1CC=C(F)[C@]1(C)CO	-144 ± 3	421 ± 3
CC[C@@]1(C)C(F)=CC[C@H]1O	-141 ± 3	422 ± 3
CCC1(CO)CCC=C1F	-131 ± 3	428 ± 3


From CC(=S)C(=C=O)CCN
CC(=S)C1=C([O-])[NH2+]CC1	-7 ± 3	2 ± 3  (ring closure (ring of 5))
CC(=S)[C@@]1(C=O)C[C@@H]1N	+41 ± 3	145 ± 3
NCC/C(C=O)=C1/CS1	+56 ± 3	196 ± 3
CC(=S)C1CCNC1=O	-115 ± 3	214 ± 3
C/C(S)=C1\C(=O)C1CN	+150 ± 3	227 ± 3
CC1=C(C=O)C(CN)S1	+16 ± 3	281 ± 3
NCCC1=C(S)CC1=O	+30 ± 3	294 ± 3


From C1OC2(CN2)CS1
[CH2-]/[NH+]=C1\CSCO1	+109 ± 2	174 ± 2  (ring opening)
OCSCC1=NC1	+66 ± 2	252 ± 2
C/N=C1/CSCO1	-81 ± 2	260 ± 2
NCC1=CSCO1	-53 ± 2	266 ± 2
C1NC12CS2.C=O	+150 ± 2	276 ± 2  (loss of formaldehyde)


From CC1(C)OC=CC[SiH2]1
C=C(C)[SiH2]CCC=O	+9 ± 2	185 ± 2
CC1(C)OC[C@@H]2C[Si@@H]21	+72 ± 2	273 ± 3
CC(C)[SiH2]/C=C\C=O	+10 ± 2	293 ± 9
CC1(C)[OH+]C=CC[SiH-]1	+313 ± 2	314 ± 2  (hydrogen shift)
CC(C)O/C=C\C=[SiH2]	+149 ± 2	383 ± 2


From C=C(CN)C(N)S
C=C(CN)C([NH3+])[S-]	+92 ± 2	135 ± 2  ([1,3] hydrogen shift)
C=C(C=N)CN.S	+55 ± 2	171 ± 2  (loss of hydrogen sulfide)
C[C@@]1(CN)S[C@@H]1N	-43 ± 2	228 ± 2
C=CCN.NC=S	+38 ± 2	305 ± 2


From C=C[C@@](C)(N)[C@@H](C)SS
C=CC(C)([NH3+])[C-](C)SS	+186 ± 3	246 ± 3  ([1,3] hydrogen shift)
C/C=C(\C)N.C=CSS	+82 ± 3	251 ± 3


From C=C1PC1=N.CB1OCS1
NC1=[PH]=C1CCB1OCS1	-111 ± 3	189 ± 3  (addition)
CB1OC(CC2=[PH]=C2N)S1	-143 ± 3	205 ± 3  (addition)
C=C1C[O+](B(C)[S-])PC1=N	-89 ± 3	232 ± 3


From C/C(=C\C=N/S)C(C)S
C=C(/C=C\NS)C(C)S	+28 ± 3	215 ± 3  ([1,5] hydrogen shift)
C/C(=C\C=[NH+]/[S-])C(C)S	+12 ± 3	217 ± 3  ([1,2] hydrogen shift)
C[C@@H]1S[C@@]1(C)C/C=N\S	-7 ± 3	222 ± 3
C/C=C(\C)C(S)/C=N\S	+19 ± 3	233 ± 9  ([1,3] shift of a group)
C[C@@H]1S[C@@]1(C)/C=C/NS	+12 ± 3	270 ± 3